[1,5] shift of a group, calculated (gas phase, electronic energies; closed-shell steps only; machine-learned potential, ±3 kJ/mol)

(reaction energy; kJ/mol)
- CC(C)(C)C1C=C[NH+]=C1Cl → CC(C)(C)C1(Cl)C=CC=[NH+]1: -8
- C=NCC1=[O+]C(C(C)(C)C)C=C1 → C=NCC1=CC(C(C)(C)C)C=[O+]1: 82
- C=C(C)/C=[NH+]\[B-](F)(F)F → C/C(=C/NB(F)F)CF: 83
- C=C1C=C(NCl)C(CC)C1 → CCC1CC(CCl)=CC1=N: -129
- N/C=C(Br)\C=C/OCO → NC(CO)/C(Br)=C\C=O: -32
- C=N/C=C(\CO)CC=O → C=C(/C=N\CO)CC=O: 8
- OC=C=C=C(CCl)OCF → C=C(C#CC(O)Cl)OCF: -11
- C=C=NC1=NC1(C)O → C=C(O)/N=C1N=C/1C: -36
- C=C1CSC(OC#CC)=N1 → CC#COC(=S)N=C1CC1: 148
- CC=C=C(/N=C(/C)CC)SC → C=C(C)/N=C(SC)\C(C)=C\C: -73
- C/C=C1/CCC(CN)=N1 → C=C(CN)/N=C1\CC1C: 184
- CC(=O)/C(F)=N\C#N → CN=C=NC(F)=C=O: 151